Lowest calculated barriers found (gas phase, no zero-point energy; reactants and products apart; ±4 kJ/mol)

From C/C(C=O)=C/N.C/C=C(/Cl)NF

| product | barrier (kJ/mol) | reaction energy (kJ/mol) | kind |
|---|---|---|---|
| C/C=C(/Cl)N1[C@@H](N)[C@@]1(C)C=O.F | 117 | -140 |  |
| C/C=C(/Cl)N(F)[C@@H](N)[C@@H](C)C=O | 157 | -56 | addition |
| CC[C@@](Cl)(NF)[C@](C)(C=N)C=O | 167 | -59 | addition |